Loss of water, calculated barrier and reaction energy (gas phase, electronic energies; products apart; closed-shell steps only; ±0.7 kcal/mol)

(barrier, reaction energy; kcal/mol)
CCC[C@]1(O)SCN[C@@H]1CO>>CC/C=C1/SCNC1CO.O  64.6  13.2
CCC(C)CC(O)=C=CN>>CCC(C)C=C=C=CN.O  75.1  19.6
CO[C@H](C)[Si@@](C)(O)S>>C=[Si](S)C(C)OC.O  77.3  79.2
C[C@H](O)[C@H](C)CPCO>>C/C=C(\C)CPCO.O  71.7  11.9